Calculated barriers (gas phase, no zero-point energy; relative to separate molecules; from a machine-learned potential, ±3 kJ/mol)

OCS[CH:3]([S:2]C=[CH2:1])[CH3:4]>>C([CH3:1])=[S:2].OCS[CH:3]=[CH2:4]
broken S2–C3, C4–H5; formed C1–H5
Ea = 186 kJ/mol

C[CH:3](SCO)[S:2]C=[CH2:1]>>C[CH:3](SCO)[CH2:1]C=[S:2]
broken S2–C3; formed C1–C3
Ea = 227 kJ/mol

C=CSC(C)[S:1][CH2:2][OH:3]>>C=CSC(C)[SH:1].[CH2:2]=[O:3]
broken S1–C2, O3–H4; formed S1–H4
Ea = 233 kJ/mol

C=C[S:1][CH:2](SCO)[CH3:3]>>C=C[SH:1].OCS[CH:2]=[CH2:3]
broken S1–C2, C3–H4; formed S1–H4
Ea = 252 kJ/mol

CC(SC[OH:3])S[CH:2]=[CH2:1]>>CC1SC[O:3][CH2:1][CH2:2]S1
broken O3–H4; formed C1–O3, C2–H4
Ea = 269 kJ/mol

CC(SCO)[S:3][CH:2]=[CH2:1]>>CC(SCO)[SH:3].[CH:1]#[CH:2]
broken C1–H4, C2–S3; formed S3–H4
Ea = 366 kJ/mol

C1C[N:2]=C([SH:1])S1.C1OC1S[CH:4]=[CH2:3]>>C1C[N:2]([C@@H:4](S[C@H]2CO2)[CH3:3])C(=[S:1])S1
broken S1–H5; formed N2–C4, H5–C3
Ea = 97 kJ/mol

C1C[N:2]=C([SH:1])S1.C1OC1S[CH:4]=[CH2:3]>>C1C[N:2]([CH2:3][CH2:4]SC2CO2)C(=[S:1])S1
broken S1–H5; formed N2–C3, H5–C4
Ea = 112 kJ/mol

C1CSC([SH:1])=N1.C1OC1S[CH:3]=[CH2:2]>>C1CSC([S:1][C@H:3](S[C@@H]2CO2)[CH3:2])=N1
broken S1–H4; formed S1–C3, H4–C2
Ea = 125 kJ/mol

C1OC1S[CH:4]=[CH2:3].S[C:1]1=N[CH2:2]CS1>>S[C@:1]1([CH2:3][CH2:4]S[C@H]2CO2)N=[CH:2]CS1
broken C2–H5; formed C1–C3, H5–C4
Ea = 174 kJ/mol

C1OC1S[CH:4]=[CH2:3].S[C:1]1=N[CH2:2]CS1>>S[C@:1]1([CH2:3][CH2:4]S[C@@H]2CO2)N=[CH:2]CS1
broken C2–H5; formed C1–C3, H5–C4
Ea = 177 kJ/mol